Calculated reactions, lowest barriers found (gas phase, no zero-point energy; reactants and products apart; closed-shell steps only)

reaction, reaction energy, barrier (eV)
C/C=C/ONC -> C=N.CCC=O | -1.19 ± 0.02 | 1.21 ± 0.02
C/C=C/ONC -> CC=C=O.CN | -1.06 ± 0.02 | 3.16 ± 0.02
CBN.NCC(F)ON -> CB(N)F.NCCON | -1.78 ± 0.03 | 1.82 ± 0.03
NC1=NCNSC1S -> NC1(C=S)NCNS1 | 0.56 ± 0.02 | 1.50 ± 0.02
NC1=NCNSC1S -> NC1=NCN[SH+]C1[S-] | 1.50 ± 0.02 | 1.71 ± 0.02
NC1=NCNSC1S -> N=C1NCNSC1S | 0.11 ± 0.02 | 2.02 ± 0.03
NC1=NCNSC1S -> N.S=CC1=NCNS1 | 1.05 ± 0.02 | 2.48 ± 0.02
NC1=NCNSC1S -> NC1=CSNC=N1.S | 0.98 ± 0.02 | 2.73 ± 0.09
NC1=NCNSC1S -> N=C/N=C(/N)C(S)S | 0.10 ± 0.02 | 3.20 ± 0.09
NC1=NCNSC1S -> C=N.N#CN.S=CS | 1.78 ± 0.03 | 3.22 ± 0.03
C=C1CCCN1OCF -> CC1=NCCC1.O=CF | -1.79 ± 0.03 | 1.03 ± 0.03
C=C1CCCN1OCF -> FCOCC1=NCCC1 | -1.50 ± 0.03 | 1.75 ± 0.09
C=C1CCCN1OCF -> FCOC12CCCN1C2 | -0.79 ± 0.03 | 2.20 ± 0.09
CCC(C)(P)/C=C(/C)S -> CC/C(C)=C/C(C)=S.P | 0.76 ± 0.03 | 1.92 ± 0.03
CCC(C)(P)/C=C(/C)S -> C.CC/C(P)=C/C(C)=S | 0.60 ± 0.03 | 2.79 ± 0.03
CCC(C)(P)/C=C(/C)S -> CC[C@@]1(C)P[C@@H]1[C@@H](C)S | -0.25 ± 0.03 | 3.08 ± 0.03
C=C(OC)C(N)C(C)C -> CO[C@@]1(C)N[C@H]1C(C)C | 0.48 ± 0.03 | 3.27 ± 0.03
C=C(OC)C(N)C(C)C -> C=C(C=C(C)C)OC.N | 0.57 ± 0.03 | 3.28 ± 0.03
C=C(OC)C(N)C(C)C -> CCC(=O)C(N)C(C)C | -0.91 ± 0.03 | 3.28 ± 0.03
C=C(OC)C(N)C(C)C -> CO[C@@]1(C)N[C@@H]1C(C)C | 0.46 ± 0.03 | 3.29 ± 0.03
C=C(OC)C(N)C(C)C -> C=COC.CC(C)C=N | 0.97 ± 0.03 | 4.01 ± 0.03
C=C(OC)C(N)C(C)C -> C=C(C=N)OC.CCC | 0.90 ± 0.03 | 4.49 ± 0.03
C/C=C(\C)C1(Cl)CNCN1 -> C/C=C(\C)C1=NCNC1.Cl | 0.25 ± 0.03 | 0.39 ± 0.03
C/C=C(\C)C1(Cl)CNCN1 -> C=C/C(C)=C(\Cl)NCNC | 0.65 ± 0.03 | 3.58 ± 0.03
C/C=C(\C)C1(Cl)CNCN1 -> C=NCNC(Cl)/C(C)=C/C | 0.60 ± 0.03 | 4.44 ± 0.03
COC(O)/C(C)=C(/C)CC=O -> C/C(C=O)=C(\C)CC=O.CO | 0.53 ± 0.02 | 1.99 ± 0.02
COC(O)/C(C)=C(/C)CC=O -> C/C(=C/O)C(C)CC=O.C=O | 0.73 ± 0.02 | 2.31 ± 0.02
C=C1CC(=O)O[C@@](C)(N)[C@H]1Br -> C=C(CC(=O)O)C(Br)C(C)=N | 0.34 ± 0.03 | 1.25 ± 0.03
C=C1CC(=O)O[C@@](C)(N)[C@H]1Br -> C=C(N)C(Br)C(=C)CC(=O)O | 0.44 ± 0.03 | 1.75 ± 0.03
C=C1CC(=O)O[C@@](C)(N)[C@H]1Br -> CC(=N)OC(=O)C/C(C)=C/Br | 0.51 ± 0.03 | 2.39 ± 0.03
C=C1CC(=O)O[C@@](C)(N)[C@H]1Br -> C=C1C=C(O)O[C@@](C)(N)[C@H]1Br | 0.63 ± 0.03 | 2.93 ± 0.03
C=C1CC(=O)O[C@@](C)(N)[C@H]1Br -> C=C(N)OC(=O)C/C(C)=C\Br | 0.84 ± 0.03 | 3.05 ± 0.03
FC1(C2CC2)CC12N=NN=N2 -> N#N.N#[N+][C-]1CC1(F)C1CC1 | -1.10 ± 0.03 | 0.33 ± 0.03
CCC(C)(CC(=N)O)OC -> CCC(C)(CC(N)=O)OC | -0.59 ± 0.03 | 1.47 ± 0.03
CCC(C)(CC(=N)O)OC -> C=C(CC)CC(=N)O.CO | 0.73 ± 0.03 | 2.91 ± 0.03
CCC(C)(CC(=N)O)OC -> C=C(C)CC.CO.N#CO | 2.01 ± 0.03 | 3.20 ± 0.03
CCC(C)(CC(=N)O)OC -> CCC(C)(C=C=N)OC.O | 1.48 ± 0.03 | 3.65 ± 0.03
CCC(C)(CC(=N)O)OC -> CCC(C)(C)OC.N=C=O | 0.17 ± 0.03 | 3.66 ± 0.03
CC#CN(OC)C(C)P(C)N -> C=O.CC=C=NC(C)P(C)N | -1.62 ± 0.03 | 1.07 ± 0.03
CC#CN(OC)C(C)P(C)N -> C=CP(C)N.CC=C=NOC | 0.28 ± 0.03 | 2.08 ± 0.03
CC#CN(OC)C(C)P(C)N -> C/C=C1/NP(C)C(C)N1OC | -1.45 ± 0.03 | 2.25 ± 0.03
CC#CN(OC)C(C)P(C)N -> CON1[C][C@@H](C)NP(C)[C@@H]1C | -0.25 ± 0.03 | 2.25 ± 0.04